Calculated reactions (gas phase, no zero-point energy; relative to separate molecules; closed-shell steps only; from a machine-learned potential)

{
  "reactant": "C=C(C(F)=C=O)C(O)CN",
  "reactions_kcal_mol": [
    {
      "product": "NCC(O)C1=C(F)C(=O)C1",
      "barrier": 27,
      "error": 1,
      "type": "ring closure (ring of 4)"
    },
    {
      "product": "C=C1C(F)=C(O)OC1CN",
      "barrier": 40,
      "error": 1
    },
    {
      "product": "C=C1[C@@H](F)C(=O)O[C@@H]1CN",
      "barrier": 45,
      "error": 1
    },
    {
      "product": "CC1=C(F)C(=O)OC1CN",
      "barrier": 72,
      "error": 1
    }
  ]
}

---

{
  "reactant": "CPC1CO1.FC1([SiH3])CC1",
  "reactions_kcal_mol": [
    {
      "product": "CPCCO[SiH2]C1(F)CC1",
      "barrier": 39,
      "error": 1
    },
    {
      "product": "CPC(C)O[SiH2]C1(F)CC1",
      "barrier": 51,
      "error": 1
    },
    {
      "product": "CPC(CC1(F)CC1)O[SiH3]",
      "barrier": 60,
      "error": 1
    }
  ]
}

---

{
  "reactant": "C[C@@]1(S)CSC[C@H](Cl)CC1=O",
  "reactions_kcal_mol": [
    {
      "product": "C[C@@]12CSC[C@H](Cl)C[C@@]1(O)S2",
      "barrier": 41,
      "error": 1
    },
    {
      "product": "CC1(S)CSC=CCC1=O.Cl",
      "barrier": 68,
      "error": 1,
      "type": "loss of hydrogen chloride"
    },
    {
      "product": "CC(=S)CSCC(Cl)CC=O",
      "barrier": 80,
      "error": 2
    },
    {
      "product": "C=C(Cl)CSCC(C)(S)C=O",
      "barrier": 84,
      "error": 1
    },
    {
      "product": "C=C(S)CSCC(Cl)CC=O",
      "barrier": 96,
      "error": 1
    }
  ]
}

---

{
  "reactant": "C=C1S[C@@H](O)[C@H]1Br",
  "reactions_kcal_mol": [
    {
      "product": "C=C(S)C(Br)C=O",
      "barrier": 36,
      "error": 1
    },
    {
      "product": "CC(=S)C(Br)C=O",
      "barrier": 39,
      "error": 1
    },
    {
      "product": "C=C(CBr)SC=O",
      "barrier": 86,
      "error": 1
    }
  ]
}

---

{
  "reactant": "BC1CC(=C)N1",
  "reactions_kcal_mol": [
    {
      "product": "C=C1CC2[BH2-][NH+]12",
      "barrier": 3,
      "error": 1,
      "type": "ring closure (ring of 3)"
    },
    {
      "product": "[BH3-]C1C=[NH+]C1=C",
      "barrier": 29,
      "error": 1
    },
    {
      "product": "BC1CNC1=C",
      "barrier": 45,
      "error": 1
    },
    {
      "product": "B[C@@H]1C[C@H]2CN21",
      "barrier": 76,
      "error": 1
    }
  ]
}

---

{
  "reactant": "C#CCN(CCN)SC",
  "reactions_kcal_mol": [
    {
      "product": "C=C=C.CS/N=C/CN",
      "barrier": 46,
      "error": 1
    },
    {
      "product": "C#CCN(C=C)SC.N",
      "barrier": 74,
      "error": 1,
      "type": "loss of ammonia"
    },
    {
      "product": "C#CCNSC.C=CN",
      "barrier": 75,
      "error": 1
    },
    {
      "product": "C#CCN(C)SC.C=N",
      "barrier": 80,
      "error": 2
    }
  ]
}

---

{
  "reactant": "CC1(Cl)C=NC1.OC#COC=S",
  "reactions_kcal_mol": [
    {
      "product": "C[C@@]1(Cl)CN[C@H]1C(=C=O)OC=S",
      "barrier": 2,
      "error": 1,
      "type": "addition"
    },
    {
      "product": "C[C@@]1(Cl)C=N[C@@H]1[C@@H](S)OC#CO",
      "barrier": 32,
      "error": 1,
      "type": "addition"
    },
    {
      "product": "C[C@@]1(Cl)C=N[C@@H]1SCOC#CO",
      "barrier": 34,
      "error": 1,
      "type": "addition"
    }
  ]
}

---

{
  "reactant": "CC(=O)C(N)CBr",
  "reactions_kcal_mol": [
    {
      "product": "C=CN.CC(=O)Br",
      "barrier": 51,
      "error": 1
    },
    {
      "product": "Br.C=C(N)C(C)=O",
      "barrier": 58,
      "error": 1,
      "type": "loss of hydrogen bromide"
    },
    {
      "product": "CC(=O)C([NH3+])[CH-]Br",
      "barrier": 62,
      "error": 1,
      "type": "[1,3] hydrogen shift"
    },
    {
      "product": "C/C(O)=C(\\N)CBr",
      "barrier": 69,
      "error": 1,
      "type": "[1,3] hydrogen shift"
    },
    {
      "product": "C=C(O)C(N)CBr",
      "barrier": 70,
      "error": 1,
      "type": "[1,3] hydrogen shift"
    },
    {
      "product": "CBr.CC(=O)C=N",
      "barrier": 108,
      "error": 1,
      "type": "loss of bromomethane"
    }
  ]
}

---

{
  "reactant": "CC(O)C#CCl.ClC1=CC1",
  "reactions_kcal_mol": [
    {
      "product": "CC(O)=C=C(Cl)[C@@H]1C[C@H]1Cl",
      "barrier": 22,
      "error": 1,
      "type": "addition"
    }
  ]
}

---

{
  "reactant": "C[C@@H](N)[C@](O)(Cl)N(C)C",
  "reactions_kcal_mol": [
    {
      "product": "CC(N)C(=O)N(C)C.Cl",
      "barrier": 7,
      "error": 1,
      "type": "loss of hydrogen chloride"
    },
    {
      "product": "CC(N)C(=O)Cl.CNC",
      "barrier": 45,
      "error": 1,
      "type": "loss of dimethylamine"
    },
    {
      "product": "C[C@H]1N[C@@]1(Cl)N(C)C.O",
      "barrier": 68,
      "error": 1,
      "type": "loss of water"
    }
  ]
}

---

{
  "reactant": "O=C(Cl)C1=N[C@@H]2C[C@@H]2S1",
  "reactions_kcal_mol": [
    {
      "product": "O=C(Cl)C(=S)NC1C=C1",
      "barrier": 86,
      "error": 1
    },
    {
      "product": "O=C(Cl)C(=S)N=C1CC1",
      "barrier": 100,
      "error": 1
    }
  ]
}

---

{
  "reactant": "CC1CONC(C)(C)O1",
  "reactions_kcal_mol": [
    {
      "product": "CC(C)=NOCC(C)O",
      "barrier": 58,
      "error": 1
    },
    {
      "product": "C=C(C)NOCC(C)O",
      "barrier": 63,
      "error": 1
    },
    {
      "product": "CC1C[NH+]([O-])C(C)(C)O1",
      "barrier": 79,
      "error": 1,
      "type": "[1,2] shift of a group"
    },
    {
      "product": "C=C(C)OC(C)CON",
      "barrier": 82,
      "error": 1
    }
  ]
}